Calculated reactions (electronic energies, gas phase; machine-learned potential, ±0.03 eV)

product, barrier (eV)

NC(=S)Cc1cccs1
N=C(S)Cc1cccs1	1.69  ([1,3] hydrogen shift)
S=C1CC2(CC=CS2)N1	2.63
S=C1CC2(C=CCS2)N1	2.97
Cc1cccs1.N=C=S	3.94
NC(=S)/C=C1/C=CCS1	4.19  ([1,5] hydrogen shift)
N=C1CC2=CCC(S1)S2	4.29